Computed reactions and their energies (electronic energies, gas phase; reactants and products apart; closed-shell steps only; ±0.6 kcal/mol)

# FC/N=C/CNCF
- C=NC/C=N/CF.F: reaction energy 14.9 kcal/mol
- C=CNCF.N=CF: reaction energy 12.2 kcal/mol
- FCN/C=C/NCF: reaction energy 0.1 kcal/mol

# C1=CNCC1.CNC(=N)OO
- CN[C@](N)(OO)[C@H]1C=NCC1: reaction energy -14.3 kcal/mol

# CC1SPN1C.CC=C=NC
- CN=C=C(C)PN(C)C(C)S: reaction energy -14.3 kcal/mol